Computed reactions, easiest found (gas phase, no zero-point energy; products apart; closed-shell steps only; from a machine-learned potential)

CC(C)(CF)N=N
- CC1(CF)CN1N: barrier 279 ± 9 kJ/mol   ΔE = 74 ± 2 kJ/mol
- CC(C)(F)CN=N: barrier 323 ± 2 kJ/mol   ΔE = -12 ± 2 kJ/mol
- CC1(N=N)CC1.F: barrier 364 ± 2 kJ/mol   ΔE = 95 ± 2 kJ/mol